Loss of methane: 5 computed examples (gas phase, electronic energies; products apart; closed-shell steps only; machine-learned potential)

barrier, reaction energy in kcal/mol
- CC(O)C1=C(O)OCN1S → C.O=C1OCN(S)/C1=C/O: 66.0 ± 0.8, -9.8 ± 0.7
- CC1CCC(CO)=C1C=O → C.O=CC1=CCC=C1CO: 80.5 ± 0.5, 14.1 ± 0.4
- C=C=C(Br)C(OC)C(C)(C)N → C.C=C=C(Br)C(OC)C(C)=N: 89.6 ± 2.1, 15.5 ± 0.8
- C=C(OCC)C(C)CC(C)C → C.C=C(OCC)C(C)/C=C/C: 116.3 ± 0.5, 20.9 ± 0.4
- C#COC(=O)C1(COC)CC1 → C.C#COC(=O)C1(C=O)CC1: 90.7 ± 2.0, -2.7 ± 0.4